Computed reactions, easiest found (electronic energies, gas phase; relative to separate molecules; products apart, ions in contact; closed-shell steps only)

From BN1C=CCN1BO
  Bn1ccc[n+]1[BH2-]O   barrier 51.8 ± 0.6 kcal/mol; ΔE 15.1 ± 0.6 kcal/mol
  B1O[BH2-][N+]2=CCCN12   barrier 65.2 ± 0.6 kcal/mol; ΔE -17.2 ± 0.6 kcal/mol
  BN1[C]CCN1BO   barrier 67.6 ± 0.6 kcal/mol; ΔE 41.6 ± 0.6 kcal/mol
  BN1CC2CN1BO2   barrier 91.5 ± 0.6 kcal/mol; ΔE 19.0 ± 0.6 kcal/mol

---

From CC1=CC(N)SN=C1O
  CC(/C=C\N)=C(\O)N=S   barrier 36.2 ± 2.1 kcal/mol; ΔE 26.9 ± 2.1 kcal/mol
  CC1=CC(N)SNC1=O   barrier 36.9 ± 0.6 kcal/mol; ΔE -4.0 ± 0.6 kcal/mol
  CC1=C(O)NSC(N)=C1   barrier 56.6 ± 0.6 kcal/mol; ΔE 11.3 ± 0.6 kcal/mol
  CC1=C(O)N=S2NC2C1   barrier 69.0 ± 0.8 kcal/mol; ΔE 43.6 ± 0.7 kcal/mol
  C[C@@H]1C(O)=NS[C@H]2N[C@H]21   barrier 79.8 ± 0.6 kcal/mol; ΔE 17.7 ± 0.6 kcal/mol
  C=C(C)/C(O)=N\SC=N   barrier 104.5 ± 0.7 kcal/mol; ΔE 17.7 ± 0.6 kcal/mol

---

From CC([O-])C(F)F
  C[C@@H]1O[C@H]1F.[F-]   barrier 25.3 ± 0.4 kcal/mol; ΔE 6.9 ± 0.4 kcal/mol
  C[C@@H]1O[C@@H]1F.[F-]   barrier 25.8 ± 0.4 kcal/mol; ΔE 9.6 ± 0.4 kcal/mol
  CC(O)[C-](F)F   barrier 36.9 ± 0.4 kcal/mol; ΔE 21.9 ± 0.5 kcal/mol
  [CH2-]C(O)C(F)F   barrier 38.9 ± 0.4 kcal/mol; ΔE 25.0 ± 0.4 kcal/mol
  C[C-](O)C(F)F   barrier 54.5 ± 0.5 kcal/mol; ΔE 28.4 ± 0.4 kcal/mol

---

From CC1(CN)OCCO1
  C=C(CN)OCCO   barrier 65.0 ± 0.6 kcal/mol; ΔE 15.1 ± 0.6 kcal/mol
  C/C(=C/N)OCCO   barrier 68.9 ± 0.6 kcal/mol; ΔE 10.7 ± 0.6 kcal/mol
  CC1(O)CNCCO1   barrier 71.8 ± 0.6 kcal/mol; ΔE -7.5 ± 0.6 kcal/mol
  CC(=O)CN.CC=O   barrier 82.0 ± 0.6 kcal/mol; ΔE 5.5 ± 0.6 kcal/mol
  C=COC(C)(O)CN   barrier 82.6 ± 0.6 kcal/mol; ΔE 8.0 ± 0.6 kcal/mol

---

From CCS/C=C(\C)OC
  C=C.COC(C)C=S   barrier 55.5 ± 0.6 kcal/mol; ΔE 31.2 ± 0.6 kcal/mol
  C=C(C=S)OC.CC   barrier 69.2 ± 2.1 kcal/mol; ΔE 22.4 ± 0.6 kcal/mol
  C=C=CSCC.CO   barrier 83.2 ± 0.6 kcal/mol; ΔE 35.4 ± 0.6 kcal/mol

---

From C/C=C(/F)OC.OC1=CC1(F)Cl
  CC[C@@](F)(OC)OC1=C[C@@]1(F)Cl   barrier 17.9 ± 0.8 kcal/mol; ΔE -29.9 ± 0.8 kcal/mol
  CO[C@@](F)(Cl)[C@H](C)[C@H]1C(O)=C1F   barrier 36.9 ± 0.9 kcal/mol; ΔE -17.4 ± 0.8 kcal/mol
  CO[C@@H](F)[C@@H](C)OC1=C[C@]1(F)Cl   barrier 49.1 ± 0.8 kcal/mol; ΔE -21.1 ± 0.8 kcal/mol

---

From C=C(F)OC#CCS
  C=C(F)C(=C=O)CS   barrier 61.0 ± 0.6 kcal/mol; ΔE -41.2 ± 0.6 kcal/mol
  C#CF.O=C=CCS   barrier 61.7 ± 0.6 kcal/mol; ΔE 18.0 ± 0.6 kcal/mol
  C#COC#CCS.F   barrier 87.0 ± 0.6 kcal/mol; ΔE 44.5 ± 0.6 kcal/mol

---

From [BH3-][N+]#Cc1ccc(Cl)cc1
  Clc1ccc(C2=[NH+][BH2-]2)cc1   barrier 47.7 ± 0.7 kcal/mol; ΔE 8.0 ± 0.7 kcal/mol
  BN=C=C1C=CC(Cl)=CC1   barrier 57.1 ± 0.7 kcal/mol; ΔE 15.6 ± 0.7 kcal/mol
  B[N+]#[C-].Clc1ccccc1   barrier 85.3 ± 0.7 kcal/mol; ΔE 10.6 ± 0.7 kcal/mol
  [BH3-][N+]#CC1=CCC(Cl)=C=C1   barrier 115.1 ± 0.7 kcal/mol; ΔE 76.1 ± 0.7 kcal/mol